Isomers, calculated energies in eV (gas phase, electronic energies; best shapes found; from a machine-learned potential, ±0.02 eV)

isomer,energy
Br[C@H]1CO[C@@H]2CCN12,0.00
C=C(Br)N1CCC1O,0.12
C=COCC(Br)N=C,0.35
OCC(Br)N1C=CC1,0.68